Calculated reactions, lowest barriers found (gas phase, electronic energies; products apart; closed-shell steps only)

Reactant: CC(C)(N)COCF
Product: C=O.CCC(C)=N.F
Barrier: 322 ± 2 kJ/mol
Reaction energy: +98 ± 2 kJ/mol

Reactant: CC(C)(N)COCF
Product: CC(C)(C)N.O=CF
Barrier: 362 ± 2 kJ/mol
Reaction energy: -14 ± 2 kJ/mol

Reactant: CC(C)(N)COCF
Product: C.CC(=N)COCF
Barrier: 365 ± 9 kJ/mol
Reaction energy: +66 ± 2 kJ/mol

Reactant: CC(C)(N)COCF
Product: CC(C)=N.COCF
Barrier: 441 ± 2 kJ/mol
Reaction energy: +81 ± 2 kJ/mol